Retro-[2+2] cycloaddition, calculated barrier and reaction energy (electronic energies, gas phase; products apart; closed-shell steps only)

barrier, reaction energy in kcal/mol
NC1OCN1N>>C=O.N/C=N/N  33 ± 1  3 ± 1
CCC(C)C1OCO1>>C=O.CCC(C)C=O  39 ± 1  0 ± 1
NC1OCN1N>>C=NN.NC=O  39 ± 1  -14 ± 1
C=C1O[C@H](O)[C@H]1C>>C/C=C/O.C=C=O  50 ± 1  14 ± 1
N#C[C@]1(F)OC[C@H]1N>>C=CN.N#CC(=O)F  59 ± 2  2 ± 1
O[C@H]1C[C@@H]2NBC[C@H]12>>B1CC=CN1.C=CO  61 ± 2  19 ± 1